Computed reactions and their energies (gas phase, no zero-point energy; ±0.02 eV)

Start: CC[C@]1(Br)[C@@H](Br)[C@H]1C
1. CC/C(=C/Br)C(C)Br; ΔE = -0.43 eV
2. C/C=C(/Br)C(C)CBr; ΔE = -0.44 eV
3. CC/C(Br)=C(/C)CBr; ΔE = -0.49 eV